Loss of methylamine, calculated barrier and reaction energy (gas phase, no zero-point energy; products apart; closed-shell steps only; machine-learned potential)

barrier, reaction energy in kJ/mol
CNCCC(C)CF>>C=CC(C)CF.CN  287 ± 3  77 ± 2
CCCCC(NC)NCC>>CCCC/C=N/CC.CN  334 ± 9  51 ± 3
C=C(O)CC(C)(CC)NC>>C=C(O)C/C(C)=C/C.CN  327 ± 3  92 ± 3
C=C(O)CC(C)(CC)NC>>C=C(O)CC(=C)CC.CN  328 ± 3  100 ± 3
C=COC(C)(O)N(C)NC>>C=COC(C)(O)N=C.CN  356 ± 3  -3 ± 3
C=C(OCC)C(O)CN>>C=C(C=O)OCC.CN  416 ± 3  75 ± 3
CNSC#CC(C)N>>CC(N)=C=C=S.CN  216 ± 2  -18 ± 2
CCC/C(Cl)=N/C(C)(N)OC>>CCC/C(Cl)=N/C(C)=O.CN  294 ± 3  5 ± 3
CNCC(C)CCO>>C=C(C)CCO.CN  302 ± 2  59 ± 2